Calculated reaction energies (gas phase, electronic energies; relative to separate molecules; products apart, ions in contact; closed-shell steps only; ±0.6 kcal/mol)

C=CC1=C(O)O[SiH2]C1
→ C/C=C1/C[SiH2]OC1=O: ΔE = -17.3 kcal/mol
→ C=CC(=C=O)C[SiH2]O: ΔE = +8.8 kcal/mol
→ C/C=C1\C[SiH2]OC1=O: ΔE = -19.5 kcal/mol
→ C=C/C(=C/[SiH3])C(=O)O: ΔE = +24.9 kcal/mol

O=C1NC12C=NO2
→ N=C1C=NOC1=O: ΔE = -58.1 kcal/mol
→ O=N/C=C1/NC1=O: ΔE = +6.8 kcal/mol
→ N#CC(=O)NC=O: ΔE = -97.8 kcal/mol
→ O=C1N=C1/C=N\O: ΔE = -13.5 kcal/mol

CCSNC.N=C(Cl)CCl
→ CCSN(C)C(=N)CCl.Cl: ΔE = -11.3 kcal/mol
→ CCS[NH+](C)CC(=N)Cl.[Cl-]: ΔE = -8.6 kcal/mol

CSCCC(C)C(C)(C)O
→ C=C(C)C(C)CCSC.O: ΔE = +14.6 kcal/mol
→ CSCCC(C)=C(C)C.O: ΔE = +14.1 kcal/mol
→ C.CSCCC(C)C(C)=O: ΔE = +6.2 kcal/mol
→ CC(C)=O.CCCCSC: ΔE = +10.2 kcal/mol

C=CC(O)(C=C=O)CC
→ C#CO.C=CC(=O)CC: ΔE = +40.5 kcal/mol
→ C=C=O.C=CC(=O)CC: ΔE = +6.9 kcal/mol
→ C=CC1(CC)CC(=O)O1: ΔE = -20.0 kcal/mol
→ C=CC1(O)CCC(=O)C1: ΔE = -23.3 kcal/mol
→ CC[C@]1(C=C=O)O[C@@H]1C: ΔE = +6.2 kcal/mol
→ C#C.CC/C(O)=C/C=O: ΔE = +21.2 kcal/mol
→ C=CC(=O)C=C=O.CC: ΔE = +2.7 kcal/mol
→ C=C.CCC(=O)C=C=O: ΔE = +4.7 kcal/mol

C=C(/C=C/CC(C)F)CO
→ C=C(/C=C/C=C/C)CO.F: ΔE = +9.8 kcal/mol
→ C=CC/C=C/C(=C)CO.F: ΔE = +17.2 kcal/mol
→ C=C1CO[C@H](C[C@H](C)F)C1: ΔE = -8.1 kcal/mol
→ C/C(=C\C=C/C(C)F)CO: ΔE = +0.5 kcal/mol

C[C@H](N)[C@@H](NN)O[SiH3]
→ CC(N)/C=N/N.O[SiH3]: ΔE = +9.4 kcal/mol
→ CCN.N/N=C/O[SiH3]: ΔE = +16.0 kcal/mol

COC#CC[SiH2]C
→ C=C=C(OC)[SiH2]C: ΔE = -8.0 kcal/mol
→ CO/C=C1/C[SiH]1C: ΔE = -4.9 kcal/mol
→ CO[C]/C=C\[SiH2]C: ΔE = +25.4 kcal/mol

C=C1C(=S)OC1CC
→ CC/C=C1\CSC1=O: ΔE = -19.0 kcal/mol
→ CC/C=C1/CSC1=O: ΔE = -18.7 kcal/mol
→ C=C=C=S.CCC=O: ΔE = +35.7 kcal/mol

CC[C@H]1[C@@H](CBr)CC[C@H]1C
→ CC[C@@H]1[C@H](C)CCC[C@H]1Br: ΔE = -7.4 kcal/mol
→ CCCC(C)CC/C=C/Br: ΔE = +17.2 kcal/mol

C=CNC(=C=O)C[SiH2]C
→ C[SiH2]CC1=C([O-])CC=[NH+]1: ΔE = -11.8 kcal/mol
→ C[SiH2]C[C@]12N[C@H]1CC2=O: ΔE = -0.8 kcal/mol

C[C@H]1BC[C@H]1C(C)(C)C#N
→ BCC(C=C)C(C)(C)C#N: ΔE = +2.5 kcal/mol
→ C[C@H]1BC[C@@](C)(C#N)[C@@H]1C: ΔE = -24.2 kcal/mol
→ B=C(C)C(C)C(C)(C)C#N: ΔE = +19.5 kcal/mol